Loss of methane, calculated (gas phase, no zero-point energy; products apart; closed-shell steps only; machine-learned potential)

barrier, reaction energy in kcal/mol
CC(C)CCC(Br)[Si](C)(C)C → C.C=CCCC(Br)[Si](C)(C)C: 94.5 ± 2.1, 22.2 ± 0.8
CCC(C)(/C=C(/C)CN)CC → C.CCC(C)(C=C=CN)CC: 105.5 ± 2.2, 25.6 ± 0.8
C=C/C(SC)=C(/C)F → C.C=CC(=S)C(=C)F: 72.6 ± 2.1, 20.6 ± 0.6
C=N[C@@H](C)N[C@@H](C)[SiH3] → C.C=NC(C)/N=C/[SiH3]: 80.4 ± 2.1, 16.6 ± 0.6
C#CC1=NC(C)(C)SC(=O)C1 → C.C#Cc1cc(=O)sc(C)n1: 66.5 ± 0.8, 6.3 ± 0.8
C=CCCC(C=C)CC(C)=O → C.C=CCCC(C=C)C=C=O: 90.6 ± 0.4, 27.2 ± 0.5
CC(=O)CCCCBr → C.O=C1CCCC1Br: 94.6 ± 0.6, 5.7 ± 0.6
C#CC1(C)CC=CC1 → C.C#CC1=CC=CC1: 80.6 ± 2.0, 12.4 ± 0.3
CN/C(O)=C(/C)C(C)[SiH3] → C.C/N=C(O)/C(C)=C\[SiH3]: 64.4 ± 0.7, 3.8 ± 0.6
COCCCC(Br)C(N)=O → C.NC(=O)C(Br)CCC=O: 92.2 ± 2.1, 0.5 ± 0.7